Calculated reaction energies (gas phase, no zero-point energy; reactants and products apart; closed-shell steps only; machine-learned potential)

{"reactant": "C/N=C/CC(=O)C=O", "reactions_kcal_mol": [{"product": "CN1C=CC(=O)C1O", "reaction_energy": -13.4, "error": 0.6}, {"product": "C/N=C/C[C]O.[C-]#[O+]", "reaction_energy": 55.8, "error": 0.6, "type": "loss of carbon monoxide"}, {"product": "C=[N+]=CC/C(O)=C\\[O-]", "reaction_energy": 44.8, "error": 2.1, "type": "[1,6] hydrogen shift"}, {"product": "C/N=C/C=C(/O)C=O", "reaction_energy": 0.2, "error": 0.6, "type": "[1,3] hydrogen shift"}]}

* * *

{"reactant": "C/C(O)=C\\NC[SiH3]", "reactions_kcal_mol": [{"product": "CC(=O)CNC[SiH3]", "reaction_energy": -12.0, "error": 0.5, "type": "[1,3] hydrogen shift"}, {"product": "CC1(O)CNC[SiH2]1", "reaction_energy": -17.0, "error": 0.5}, {"product": "C=[SiH2].CC(O)C=N", "reaction_energy": 28.6, "error": 0.5}, {"product": "CC(O)/C=N/C[SiH3]", "reaction_energy": -8.2, "error": 0.5, "type": "[1,3] hydrogen shift"}, {"product": "CC#CNC[SiH3].O", "reaction_energy": 28.6, "error": 0.5, "type": "loss of water"}, {"product": "C=C=CNC[SiH3].O", "reaction_energy": 28.6, "error": 0.5, "type": "loss of water"}, {"product": "C.O=C=CNC[SiH3]", "reaction_energy": 20.7, "error": 0.5, "type": "loss of methane"}]}

* * *

{"reactant": "C1=C2SC2=NO1.CP1COO1", "reactions_kcal_mol": [{"product": "CP1(c2conc2[S-])=[O+]OC1", "reaction_energy": -71.3, "error": 0.8}]}